Calculated reactions (electronic energies, gas phase; relative to separate molecules; closed-shell steps only; ±0.8 kcal/mol)

Reactant: NO/C=N/S.PN1C=CCC1
Product: PN1CCCC1NO/C=N/S
Barrier: 45.6 kcal/mol

Reactant: NO/C=N/S.PN1C=CCC1
Product: NOCN(S)C1C=CCN1P
Barrier: 46.0 kcal/mol

Reactant: NO/C=N/S.PN1C=CCC1
Product: NOCN(S)PN1C=CCC1
Barrier: 46.4 kcal/mol

Reactant: C1=CC2=C(C2)O1.CC/N=C\Cl
Product: C/C=N/[C@H](Cl)[C@@]12C=CO[C@@H]1C2
Barrier: 11.2 kcal/mol

Reactant: C1=CC2=C(C2)O1.CC/N=C\Cl
Product: C/C=N/[C@H](Cl)[C@@H]1COC2=C1C2
Barrier: 36.6 kcal/mol

Reactant: C1=CC2=C(C2)O1.CC/N=C\Cl
Product: C/C=N/[C@H](Cl)[C@H]1COC2=C1C2
Barrier: 43.3 kcal/mol

Reactant: CN(N)C1(C)CSCO1
Product: C=NC1(C)CSCO1.N
Barrier: 73.8 kcal/mol